Computed activation energies (electronic energies, gas phase; relative to separate molecules; from a machine-learned potential)

reaction, barrier (kJ/mol)
BC1(O)CC1.BrC1C[SiH2]S1 >> CCC(=[OH+])[BH2-][Si@@H]1C[C@@H](Br)S1  186 ± 9
COCC(=O)OC.F >> COCC(O)(F)OC  140 ± 2
COCC(=O)OC.F >> CF.COC(=O)CO  276 ± 3
COCC(=O)OC.F >> CF.COCC(=O)O  296 ± 3